Loss of isocyanic acid, calculated reaction energy (gas phase, no zero-point energy; products apart; closed-shell steps only; ±3 kJ/mol)

reaction energy in kJ/mol
CN1C(=N)OCC1=O | C/N=C1/CO1.N=C=O | 244
N#CON1COC=C1[SiH3] | N=C=O.[SiH3]c1cocn1 | -284
CC/C(O)=C/CN=C=O | C=CC(=O)CC.N=C=O | 28
C#C[C@@H](OC=N)[C@@H](N)CC | C=C=CC(N)CC.N=C=O | -42
CC[C@@H](C)[C@@](C)(O)N=C=O | CCC(C)C(C)=O.N=C=O | 31
N#COC(=N)Cl | N#CCl.N=C=O | -59